Isomers, calculated energies in kcal/mol (gas phase, electronic energies; best shapes found; ±0.6 kcal/mol)

| isomer | energy |
|---|---|
| C/C(=C/S)C(N)=O | 0 |
| C/C(C=S)=C\NO | 59 |
| C[C@H](C=S)[C@@H]1NO1 | 74 |
| C/C(=C/S)C1NO1 | 74 |
| C[C@H](C=S)[C@H]1NO1 | 75 |

---

| isomer | energy |
|---|---|
| NC1=NCC/C1=N/O | 0 |
| Nc1[nH]ccc1NO | 9 |
| NC1=NCC=C1NO | 10 |
| NC1=NCC/C1=[NH+]\[O-] | 10 |
| N=C1NCC=C1NO | 11 |
| NC1=C(NO)CC=N1 | 18 |
| N=C=NC/C=C/NO | 35 |

---

| isomer | energy |
|---|---|
| CC1=C(C#N)CCO1 | 0 |
| C/C=C(/C#N)C(C)=O | 2 |
| C=C1OCCC1=C=N | 32 |
| C=C=C(C#N)CCO | 34 |

---

| isomer | energy |
|---|---|
| CC[C@H]1CCC(=O)[C@@H](Cl)C1 | 0 |
| CC[C@H]1CC=C(O)[C@@H](Cl)C1 | 7 |
| CCC(CC=C=O)CCCl | 25 |

---

| isomer | energy |
|---|---|
| C/N=C(\S)CNC=O | 0 |
| C=NC(S)(C=O)CN | 23 |
| C=NC(=S)C(O)NC | 27 |
| C=N[C@]1(S)CN[C@H]1O | 34 |
| C=[NH+][C@]1([S-])CN[C@H]1O | 54 |

---

| isomer | energy |
|---|---|
| O=CC(F)C(=O)Cl | 0 |
| O=CO/C(F)=C\Cl | 6 |
| O=CO/C(Cl)=C\F | 11 |

---

| isomer | energy |
|---|---|
| O=C1CCC(S)N1 | 0 |
| CCC(=O)NC=S | 5 |
| OC1=NC(S)CC1 | 11 |
| N=CCCC(=O)S | 21 |
| OC1=CCC(S)N1 | 26 |
| O=C1CCC([S-])[NH2+]1 | 37 |
| OC1=[NH+]C([S-])CC1 | 38 |

---

| isomer | energy |
|---|---|
| O=CC(C[SiH2]Cl)NO | 0 |
| ON[C@H]1CO[SiH2][C@H]1Cl | 5 |
| O=C[C@H](NO)[C@@H]([SiH3])Cl | 41 |
| O/C=C(/NO)C([SiH3])Cl | 47 |

---

| isomer | energy |
|---|---|
| C=C1CC(CO)=CSS1 | 0 |
| C1=C2COC(CSS1)C2 | 7 |
| C=C(C=S)COC(C)=S | 8 |
| CC12CC(=CSS1)CO2 | 10 |
| CC(=S)CC1(C=S)CO1 | 26 |

---

| isomer | energy |
|---|---|
| C=C(N)C(=C)F | 0 |
| NC1=C(F)CC1 | 9 |
| CCC(F)=C=N | 17 |
| N[C@]12C[C@H]1[C@@H]2F | 30 |
| NC1=C(CF)C1 | 35 |